Calculated reaction energies (gas phase, no zero-point energy; products apart; closed-shell steps only; ±0.3 kcal/mol)

From C#C[SiH2]C
→ C=C=[SiH]C: reaction energy 23.0 kcal/mol
→ C[SiH]1C=C1: reaction energy 8.3 kcal/mol
→ C#C[SiH]=C.[H][H]: reaction energy 57.9 kcal/mol
→ C#C.C=[SiH2]: reaction energy 62.5 kcal/mol
→ C=C1C[SiH2]1: reaction energy 21.5 kcal/mol
→ [SiH3]C1=CC1: reaction energy 31.9 kcal/mol